[R]c1ccco1 with nitrone (addition): calculated barriers for 6 substituents R (gas phase, electronic energies; relative to separate molecules; lowest routes found; ±0.03 eV)

R = hydroxy: C=[N+](C)[O-].Oc1ccco1 → CN(O)Cc1ccoc1O

R,barrier / eV,reaction energy / eV
cyclopropyl,1.30,-0.95
hydroxy,1.30,-1.09
ethyl,1.37,-0.97
fluoro,1.39,-0.94
hydroxymethyl,1.41,-1.08
carboxy,1.42,-0.98